Isomers by computed energy, kJ/mol (electronic energies, gas phase; best shapes found; ±3 kJ/mol)

isomer,energy
C=CC(=N)/C(C)=C\O,0
C=C(C=O)N/C=C/C,14
C=C(C=O)N/C=C\C,37
C=C/C=[NH+]/C(C)=C\[O-],59
C=C[C@@H]1N[C@@]1(C)C=O,69
C=C/C=[NH+]/C(C)=C/[O-],75
C=C[C@@H]1N2[C@@H](O)[C@@]12C,165

---

isomer,energy
CNSCC(C)(N)C=O,0
CNSC/C(C)=C\ON,190
C=C(C)C(ON)SNC,199
CNSC[C@@H](C)[C@@H]1NO1,200

---

isomer,energy
CCN(CC)SNS,0
CCN(CC)NSS,15
CCN(CC)[NH2+]S[S-],79

---

isomer,energy
C[C@@]1(C(N)=O)OC[C@H](Br)O1,0
C=C(OC(Br)CO)C(N)=O,61
C=C(OC(Br)CO)C(=N)O,103

---

isomer,energy
COC/[O+]=C(\Cl)Cc1cccs1,0
C=[O+]COC(Cl)Cc1cccs1,34
COC[OH+][C@@]1(Cl)C=C2SC=C[C@@H]21,221

---

isomer,energy
CS/C=C1/C(=O)C(S)P1CO,0
CC(=C=S)C(=O)C(S)PCO,22
CSC#CC(=O)C(S)PCO,106